Ring opening, calculated barrier (gas phase, no zero-point energy; closed-shell steps only)

(barrier; kJ/mol)
CC1=C=CNC=C1CO | C#C/C(C)=C(\C=N)CO | 121 ± 3
CC[C@@H]1C=C(Cl)[C@]1(C)F | CC/C=C\C(Cl)=C(/C)F | 158 ± 3
CC1=C2C(S)CN2C1 | C=C(C)C1=NCC1S | 68 ± 2
C[C@@H]1[C@@H]2O[C@@H]2C[C@H]1Cl | C[C@@H]1[CH-][O+]=CC[C@H]1Cl | 287 ± 9
BOC#C[C@@]1(C)C=C[C@@H]1N | BOC#C/C(C)=C\C=C/N | 158 ± 3
O=C1N=C2OCC2=C(F)O1 | O=C=NC1=C(C(=O)F)CO1 | 5 ± 3
C1=CC2[BH-]3C(O1)[O+]32 | C1=C[BH-]2OC2[O+]=C1 | 18 ± 2
FCN1CSN1S | FC/[N+](C[S-])=N\S | 90 ± 9
O[C@@]12N=C[C@@H]1[C@H]2C(Br)=C=S | OC1=NC=CC1C(Br)=C=S | 57 ± 3
O=CC1=COC(F)N=C1 | O=CC(C=O)=C/N=C\F | 84 ± 3
CC[C@@H](C)[C@@H](N)C1=CNC1 | C=C(C=N)[C@H](N)[C@H](C)CC | 131 ± 3
CC(=S)N1N=CO1 | CC(=S)/N=N/C=O | 64 ± 2
OC1CC(F)=NN1 | C=C(F)[N-]/[NH+]=C/O | 235 ± 2
OC1CC(F)=NN1 | C=C(F)[N-]/[NH+]=C\O | 234 ± 2
C=C(C)[Si](C)(C)C1=NNON1 | C=C(C)[Si](C)(C)C(=N)/N=[NH+]\[O-] | 54 ± 3